Calculated reactions (gas phase, electronic energies; ±0.6 kcal/mol)

C/[N:1]=[CH:2]/OCC(=O)[OH:3]>>C[NH:1][CH:2]1OCC(=O)[O:3]1
broken O3-H4; formed N1-H4, C2-O3
Ea = 32 kcal/mol

C/N=C/O[CH2:1]C(O)=[O:2]>>C/N=C/O[CH:1]=C(O)[OH:2]
broken C1-H3; formed O2-H3
Ea = 76 kcal/mol

C/N=C/O[CH2:1][C:2](=O)[OH:3]>>C/N=C/O[CH3:1].O=[C:2]=[O:3]
broken C1-C2, O3-H4; formed C1-H4
Ea = 80 kcal/mol

C/N=C/O[CH2:1][C:2](=O)[OH:3]>>C/N=C/O[CH:1]=[C:2]=O.[OH2:3]
broken C1-H4, C2-O3; formed O3-H4
Ea = 82 kcal/mol